Isomers, calculated energies in kcal/mol (electronic energies, gas phase; best shapes found)

| isomer | energy |
|---|---|
| O=CCC1=[O+]CC=C1 | 0.0 |
| OC/C=C1\C=CC=[O+]1 | 3.6 ± 0.3 |
| [OH+]=CCc1ccco1 | 7.6 ± 0.3 |

| isomer | energy |
|---|---|
| C/C=C/C(C)=[OH+] | 0.0 |
| C/C=C\C(C)=[OH+] | 3.4 ± 0.2 |
| CC(=[OH+])C1CC1 | 8.2 ± 0.2 |
| CC1=CCC[OH+]1 | 18.4 ± 0.2 |

| isomer | energy |
|---|---|
| C=C1CN=CC12CS2 | 0.0 |
| CC1=C2CSC2=NC1 | 3.7 ± 2.1 |
| C=C1CN=C=C1CS | 59.0 ± 2.1 |
| CC1=C(C[S-])C#[N+]C1 | 59.2 ± 2.1 |

| isomer | energy |
|---|---|
| C#CC(CCOC)OC(C)=O | 0.0 |
| COCCC=C=COC(C)=O | 1.4 ± 0.4 |
| C#CC(CCOC)OC(=C)O | 28.5 ± 0.4 |
| COCCC1=C=CC(C)(O)O1 | 40.8 ± 0.4 |

| isomer | energy |
|---|---|
| CC(=[OH+])C1CO1 | 0.0 |
| CC(=O)C1C[OH+]1 | 6.2 ± 0.2 |
| C=C(O)C1C[OH+]1 | 13.1 ± 0.2 |

| isomer | energy |
|---|---|
| CC1CCOC1=O | 0.0 |
| C=CCCOC=O | 23.2 ± 0.3 |
| O=C/C=C\CCO | 32.6 ± 0.3 |
| C1=CCOCOC1 | 40.5 ± 0.3 |

| isomer | energy |
|---|---|
| CC(=O)OC(CF)Cc1ccco1 | 0.0 |
| C[C@@]1(O)O[C@H](CF)C=C2OC=C[C@H]21 | 24.9 ± 0.9 |
| C[C@@]1(O)O[C@@H](CF)C=C2OC=C[C@H]21 | 25.5 ± 0.9 |
| C=C(O)OC(CF)Cc1ccco1 | 29.3 ± 0.9 |

| isomer | energy |
|---|---|
| C=CC(=C)/C(C)=C/C | 0.0 |
| C=CC(C)=C1CCC1 | 4.1 ± 0.3 |
| C/C=C(\C)C1=CCC1 | 4.5 ± 0.3 |
| CC/C(C)=C1\C=CC1 | 8.8 ± 0.3 |
| CC1=C2CC[C@@H]2[C@H]1C | 35.3 ± 0.4 |

| isomer | energy |
|---|---|
| CC1(C)CC(=N)CO1 | 0.0 |
| COC(C)(C)CC#N | 1.9 ± 0.6 |
| COC1(C)CC(=N)C1 | 24.0 ± 0.6 |
| COC(C)(C)C=C=N | 28.6 ± 0.6 |

| isomer | energy |
|---|---|
| CC(=O)[C@@](N)(CN)[C@@H](C)O | 0.0 |
| C[C@@H](O)[C@]1(N)CNC[C@H]1O | 5.3 ± 0.7 |
| C=C(O)[C@@](N)(CN)[C@@H](C)O | 9.7 ± 0.7 |